[1,4] shift of a group: 10 computed examples (gas phase, electronic energies; closed-shell steps only)

(reaction energy, barrier; kcal/mol)
COC([O-])(CCC#N)CCC(=O)O>>COC([O-])(O)CCC(=O)CCC#N  -0.6 ± 0.9  10.1 ± 0.9
C#CCC(C)([O-])OC>>CO/C=[C-]\CC(C)=O  14.5 ± 0.3  29.9 ± 0.3
COC(C)([O-])CCC(=O)O>>COC(=O)CCC(C)([O-])O  -1.3 ± 0.4  39.1 ± 0.4
C=CCCC([O-])(CC(C)=O)OC>>C=COC(C[CH2-])(CC(C)=O)OC  53.2 ± 0.5  63.1 ± 0.5
COC([O-])(CSC)CC1CC1>>COC1(CSC)C[CH-]CCO1  33.9 ± 2.2  63.8 ± 1.1
COC([O-])(CC1CC1)CP(C)C>>COC1(CP(C)C)C[CH-]CCO1  30.5 ± 2.2  64.0 ± 1.0
COC([O-])(Cc1ccncc1)CS(C)(=O)=O>>COC(Cc1ccncc1)(CS(=O)[O-])OC  1.6 ± 1.1  65.7 ± 1.2
CO[C@]([O-])(Cc1cccs1)C[C@H]1CO1>>COC1(Cc2cccs2)C[CH-]OCO1  32.1 ± 1.0  69.4 ± 1.0
COC([O-])(CC(=O)O)CC1CCC1>>COC1(CC(=O)O)C[CH-]CCCO1  43.2 ± 2.1  69.4 ± 0.6
COC([O-])(CC(C)C)CC(F)F>>C[CH-]CC(CC(F)F)(OC)OC  65.0 ± 0.9  102.0 ± 2.2